Addition: 10 computed examples (gas phase, no zero-point energy; relative to separate molecules; closed-shell steps only)

(reaction energy, barrier; kcal/mol)
CC1=C(C=O)N1.SCC1NN1>>CC1([NH+]2NC2CS)N/C1=C\[O-]  -5.5 ± 0.8  14.0 ± 0.8
COC1=NCS1.OCN=C=C=S>>COC1(SC=C=NCO)N=CS1  -31.0 ± 2.2  28.0 ± 2.2
CC(=O)C(O)F.CC1C=C1CN>>C[C@H]1/C(=C\N)[C@H]1[C@](C)(O)[C@H](O)F  -32.8 ± 0.8  29.2 ± 0.8
C=NCN1[S+]2[CH-]C12F.CC(C)(O)N=O>>CC(C)(N=O)OCNCN1[S+]2[CH-]C12F  -12.6 ± 1.0  33.7 ± 1.0
C=C=C(Cl)ON1N=CO1.N#CCOC=O>>O=COC=C=NC/C=C(/Cl)ON1N=CO1  -9.0 ± 1.1  36.5 ± 1.1
C/C(=C\S)ON.N=C(Cl)CF>>C=C(ON)[C@H](S)[C@@](N)(Cl)CF  -18.4 ± 0.8  36.8 ± 0.8
CC#CN.O/C=N/C1CN1>>C/C=C(\N)C(O)/N=C1/CN1  -25.8 ± 0.7  39.5 ± 0.8
CC(Cl)C1=NS1.ClCC=C1NN1>>C/C(Cl)=C1/SN1C(CCl)C1NN1  -23.5 ± 0.8  40.3 ± 0.8
CC=C=NC=N.OC(CCl)N=S>>C/C=C(\N=C/N)OC(CCl)N=S  -28.7 ± 2.2  40.5 ± 2.2
C=C(C)C(C)=N.NN[C@@]12C[C@@H]1C2>>C=C(C)[C@](C)(N)N(N)[C@@]12C[C@@H]1C2  -14.4 ± 0.8  40.6 ± 0.8